Addition, calculated barrier and reaction energy (gas phase, electronic energies; relative to separate molecules; closed-shell steps only)

barrier, reaction energy in kcal/mol
- ClCC1C=CCC1.O=COO → OOCO[C@@H]1C=CC[C@H]1CCl: 53.2 ± 0.8, 8.6 ± 0.8
- C1=CCCC1.C=CO → OCCC1C=CCC1: 42.2 ± 0.3, -20.6 ± 0.3
- CC(=O)O.CSC1C=CCC1 → CS[C@@H]1CC=C[C@H]1C(C)(O)O: 46.7 ± 0.8, -0.1 ± 0.8
- C1=CCCC1.O=[N+]([O-])O → O=[N+]([O-])OC1CCCC1: 24.9 ± 0.6, -17.9 ± 0.6
- Br.ClCC1C=CCC1 → ClC[C@@H]1CC[C@@H](Br)C1: 34.3 ± 0.6, -21.2 ± 0.6
- C1=CC(c2ccccc2)CC1.P → P[C@@H]1CCC[C@@H]1c1ccccc1: 45.9 ± 0.8, -22.1 ± 0.8
- CC(=O)OC1C=CCC1.O → CC(=O)O[C@@H]1CCC[C@H]1O: 63.0 ± 0.4, -14.6 ± 0.4
- O.O=C(O)CC1C=CCC1 → O=C(O)C[C@@H]1CCC[C@@H]1O: 57.6 ± 0.4, -12.6 ± 0.4
- NCC1C=CCC1.Oc1ccccc1 → NC[C@@H]1CCC[C@H]1[C@@H]1C=CC=CC1=O: 35.0 ± 1.0, -4.0 ± 1.0
- CC1C=CCC1.c1c[nH]cn1 → C[C@@H]1CC[C@@H](n2ccnc2)C1: 62.3 ± 0.8, -20.4 ± 0.8